[R]c1cc(=O)[nH]c(=O)[nH]1 ([1,3] hydrogen shift): calculated barriers against R (gas phase, no zero-point energy; lowest routes found; ±0.8 kcal/mol)

R = fluoromethyl: O=c1cc(CF)[nH]c(=O)[nH]1 → O=c1cc(CF)[nH]c(O)n1

| R | barrier relative to R = H (kcal/mol) | reaction energy (kcal/mol) |
|---|---|---|
| acetyl | -1.2 | 16.3 |
| chloromethyl | -0.2 | 17.3 |
| propynyl | -0.2 | 17.6 |
| cyano | -0.2 | 16.8 |
| fluoromethyl | -0.2 | 17.4 |
| dimethylphosphino | -0.1 | 17.7 |
| 2-furyl | -0.1 | 17.7 |
| propargyl | -0.1 | 17.6 |
| trifluoromethyl | -0.1 | 17.1 |
| cyanomethyl | 0.0 | 17.1 |
| trimethylsilyl | 0.0 | 17.8 |
| H | 0.0 | 17.8 |
| ethyl | 0.1 | 18.1 |
| isopropyl | 0.2 | 18.1 |
| bromo | 0.4 | 17.6 |
| chloro | 0.5 | 17.7 |
| mercapto | 0.6 | 18.1 |
| acetoxy | 0.9 | 18.4 |
| trifluoromethoxy | 0.9 | 17.9 |
| dihydroxyboryl | 1.2 | 19.4 |
| vinyl | 2.0 | 17.7 |
| phenoxy | 3.4 | 18.6 |
| formyl | 5.1 | 16.5 |
(R = H: 49.5 kcal/mol)